Addition, calculated barrier (gas phase, electronic energies; relative to separate molecules; closed-shell steps only)

barrier in eV
C/C(C=O)=C\Cl.NC(O)CCS>>C[C@](C=O)(CCl)O[C@@H](N)CCS  2.60 ± 0.04
CC1=C([SiH3])P1.N/C=C/NO>>C[C@H]1P[C@]1([SiH3])[C@@H](C=N)NO  1.16 ± 0.03
C=C(C)OC#N.Cc1coc(O)c1>>C=C(C)OC(=N)C1OC(O)=CC1=C  1.41 ± 0.04
C/C(Br)=C(/N)F.N#CC(N)=S>>C=C(Br)[C@](N)(F)[C@](N)(S)C#N  1.49 ± 0.03
NC1=NCNO1.O/C=C(\S)CO>>N[C@]1([C@H](O)[C@@H](S)CO)N=CNO1  2.17 ± 0.04
C1=NCNN1.C[SiH2]N=O>>C[SiH](N=O)N1CNNC1  1.39 ± 0.09
CN=S.O=C1CC=CN1>>C=NSC1(O)CC=CN1  1.06 ± 0.09
Fc1no[nH]on1F.O=C1ON=C1Cl>>OC1(n2onc(F)n(F)o2)ON=C1Cl  2.27 ± 0.04
CC1(F)CP1O.O=C(O)/C=C\S>>CC1(F)CP1OC(O)(O)/C=C\S  1.74 ± 0.04
CC(S)CBr.CC1C=C1C=O>>C[C@H]1[C@@H](C=O)[C@@H]1S[C@H](C)CBr  1.33 ± 0.03
CN=S.O=C1CC=CN1>>CNSOC1=NC=CC1  0.25 ± 0.09
C=NCCO.CCPC(C)=O>>CCPC(C)(O)C/N=C\CO  1.63 ± 0.03
FC(F)=S.Nc1conn1>>N=C1N=NOC1C(F)(F)S  0.67 ± 0.03
CN=S.O=C1CC=CN1>>CNSC1C=NC(=O)C1  0.72 ± 0.09
CN(C=O)C=O.ON1CC1(O)Cl>>CN(C=O)[C@H](O)ON1C[C@]1(O)Cl  1.25 ± 0.04